Isomers by computed energy, kcal/mol (gas phase, electronic energies; best shapes found; machine-learned potential, ±0.6 kcal/mol)

CC[C@](N)(S)[C@@]1(Cl)S[C@H]1N < CCC(N)(S)/C(Cl)=C(\N)S < CC[C@](N)(S)[C@]([S-])(Cl)C=[NH2+]
0.0, 3.2, 14.8

---

CC(=S)C=C=CCO < CC(=S)C#CCCO < CC(S)=C=C=CCO < CC(S)=C=CC1CO1
0.0, 0.8, 12.7, 17.9

---

CCC(N)C1=CNC[SiH2]C1 < CC[C@H]1N[C@]12CNC[SiH2]C2 < CC[C@H](N)[C@H]1C=[NH+]C[SiH-]C1
0.0, 13.2, 41.8

---

CC/C(=C\CO)CN < CCC1(CCO)CN1 < CC[C@H](CN)[C@@H]1CO1
0.0, 4.6, 10.7